Calculated reactions, lowest barriers found (gas phase, no zero-point energy; products apart)

CC(N)(O)C1=CS1
  CC(N)(O)C=C=S   barrier 33.3 ± 2.1 kcal/mol   ΔE -28.7 ± 0.5 kcal/mol
  CC(=O)C1=CS1.N   barrier 39.6 ± 0.5 kcal/mol   ΔE 8.3 ± 0.5 kcal/mol
  C1=CS1.CC(N)=O   barrier 43.8 ± 0.5 kcal/mol   ΔE 2.2 ± 0.5 kcal/mol
  CC(=N)C1=CS1.O   barrier 53.3 ± 0.5 kcal/mol   ΔE 9.8 ± 0.5 kcal/mol
  C[C@@]1(N)O[C@@]12CS2   barrier 54.5 ± 0.5 kcal/mol   ΔE -16.6 ± 0.5 kcal/mol
C[C@@H]1CO[C@@]12CCCO2
  C/C=C1/CCCO1.C=O   barrier 47.4 ± 0.4 kcal/mol   ΔE 17.4 ± 0.4 kcal/mol
  C=CC.O=C1CCCO1   barrier 57.9 ± 0.4 kcal/mol   ΔE -6.3 ± 0.4 kcal/mol
  C/C(CO)=C1\CCCO1   barrier 89.2 ± 0.4 kcal/mol   ΔE -2.5 ± 0.4 kcal/mol